Loss of water, calculated barrier (electronic energies, gas phase; closed-shell steps only; machine-learned potential, ±0.6 kcal/mol)

(barrier; kcal/mol)
N[C@@]1(O)OO[C@@H]2O[C@@H]21 → N=C1OO[C@@H]2O[C@H]12.O: 64
CC(C)(S)C(=O)C(N)O → CC(C)(S)C(=O)C=N.O: 60
CC(O)(P)CO → CC(=P)CO.O: 49
CC(=C=N)CO → C=C(C)C#N.O: 49
N[C@@H](O)[C@@]1(Cl)CNSC1 → N=CC1(Cl)CNSC1.O: 60
COC(F)OCNCO → C=NCOC(F)OC.O: 59
CO[C@@](C)(Cl)[C@](C)(O)S → C=C(S)C(C)(Cl)OC.O: 73
CC1=C(C(C)O)OC1 → C=CC1=C(C)CO1.O: 74
CC(O)(P)CO → C/C(P)=C\O.O: 73
CC[C@@](C)(CSC)[C@@](C)(O)S → CCC(C)(CSC)C(C)=S.O: 43
CC(C)(F)CC(C)(O)Br → C=C(Br)CC(C)(C)F.O: 79
C=CC(O)C#CCCC → C=C=CC#CCCC.O: 79
CC1(N=C=O)[C@@H](O)[C@@H]1O → CC1(N=C=O)C=C1O.O: 80
C/N=N/[C@@](Cl)([C@H](C)Cl)N(C)O → C=N[C@@](Cl)(/N=N/C)[C@H](C)Cl.O: 66
CC[C@@]1(CS)OCC[C@@H]1O → CCC1(CS)C=CCO1.O: 69
NCC(O)(CO)PS → NC/C(CO)=P\S.O: 56
CC[C@@H]1CCN[C@H]1CO → C=C1NCCC1CC.O: 76
C=C(C)C(O)(NC)NN → C=C(C)/C(=N\N)NC.O: 39
C=C[C@@H](O)[C@@H](P)OC(C)C → C=C/C=C(\P)OC(C)C.O: 73
CO[C@@](C)(Cl)[C@](C)(O)S → COC(C)(Cl)C(C)=S.O: 41